Calculated reactions (electronic energies, gas phase; closed-shell steps only; from a machine-learned potential, ±0.6 kcal/mol)

N[CH:1]1/C(=[CH:3]/F)C=N[CH2:2]1 → N[C@@H:1]1/C(=C\N=[CH2:2])[C@H:3]1F ([1,5] shift of a group): broken C1–C2; formed C1–C3; barrier 64.2 kcal/mol; energy change 41.4 kcal/mol

F/C=[C:4]1\C=[N:3]C[CH:2]1[NH2:1] → FC=[C:4]=C[NH:3]C[CH:2]=[NH:1] (rearrangement): broken N1–H5, C2–C4; formed N3–H5; barrier 71.2 kcal/mol; energy change 33.7 kcal/mol

NC1/C(=[CH:2]/F)C=N[CH2:1]1 → NC1C([CH2:2]F)=CN=[CH:1]1 ([1,5] hydrogen shift): broken C1–H3; formed C2–H3; barrier 76.0 kcal/mol; energy change 1.2 kcal/mol

F/C=[C:3]1\C=NC[CH:2]1[NH2:1] → F/C=[CH:3]\C=N/C[CH:2]=[NH:1] (rearrangement): broken N1–H4, C2–C3; formed C3–H4; barrier 99.2 kcal/mol; energy change 16.0 kcal/mol

F/C=C1\C=N[CH2:3][CH:2]1[NH2:1] → F/C=C(\C=N/[CH3:3])[CH:2]=[NH:1] (rearrangement): broken N1–H4, C2–C3; formed C3–H4; barrier 100.3 kcal/mol; energy change 16.1 kcal/mol